Computed reactant, transition state and product (electronic energies, gas phase; machine-learned potential, ±2 kJ/mol)

COC(S)(Cl)C1=CN1 → CO/C(S)=C1C=N\1.Cl (loss of hydrogen chloride)

Start (Å)
C -1.389 -1.336 0.746
O 0.029 -1.443 0.626
C 0.710 -0.263 0.518
S 2.441 -0.724 0.283
Cl 0.511 0.749 2.044
C 0.284 0.621 -0.575
C -0.283 1.001 -1.655
N 0.860 1.873 -1.168
H -1.751 -2.354 0.822
H -1.652 -0.775 1.643
H -1.817 -0.853 -0.131
H 2.790 0.492 -0.161
H -0.911 0.918 -2.518
H 0.452 2.659 -0.658

Saddle point (Å), 75 kJ/mol above the start
C -1.272 -1.564 0.240
O 0.148 -1.640 0.462
C 0.847 -0.582 0.139
S 2.508 -0.698 0.560
Cl 0.443 1.684 1.930
C 0.329 0.466 -0.592
C -0.534 1.238 -1.196
N 0.707 1.872 -0.989
H -1.674 -2.476 0.659
H -1.655 -0.687 0.759
H -1.475 -1.510 -0.827
H 2.750 0.589 0.279
H -1.523 1.484 -1.536
H 0.674 2.390 -0.070

Product (Å), -42 kJ/mol from the start
C -0.975 -2.145 -0.669
O 0.223 -1.964 0.062
C 0.549 -0.664 0.302
S 2.062 -0.589 1.199
Cl 2.296 3.613 1.283
C -0.155 0.386 -0.081
C -1.090 1.278 -0.596
N -0.135 1.889 -0.016
H -1.094 -3.214 -0.797
H -1.827 -1.738 -0.120
H -0.907 -1.659 -1.645
H 2.089 0.747 1.285
H -2.003 1.515 -1.121
H 1.242 3.112 0.734

Changing bonds at start, saddle and product (Å; atoms numbered as listed): C3-Cl5 1.84, 2.92, 4.72; N8-H14 1.02, 1.05, 1.99; Cl5-H14 3.31, 2.13, 1.29


CC(C)C(=S)C(C)F → C/C(F)=C(\S)C(C)C ([1,3] hydrogen shift)

Start (Å)
C -0.380 1.841 0.858
C 0.484 0.737 0.232
C 1.649 1.343 -0.535
C -0.407 -0.130 -0.620
S -0.630 0.062 -2.215
C -1.126 -1.268 0.073
C -0.411 -2.583 -0.157
F -1.181 -1.045 1.449
H -0.776 2.484 0.071
H -1.210 1.429 1.426
H 0.229 2.447 1.526
H 0.863 0.111 1.043
H 2.269 1.923 0.149
H 2.267 0.575 -0.997
H 1.291 2.003 -1.322
H -2.155 -1.313 -0.281
H -0.420 -2.825 -1.217
H -0.915 -3.370 0.399
H 0.620 -2.514 0.185

Saddle point (Å), 247 kJ/mol above the start
C -0.372 1.926 0.893
C 0.545 0.825 0.350
C 1.622 1.411 -0.556
C -0.267 -0.194 -0.379
S -0.815 -0.060 -1.997
C -0.897 -1.317 0.199
C -0.543 -2.741 -0.173
F -1.047 -1.245 1.569
H -0.861 2.442 0.067
H -1.136 1.516 1.549
H 0.219 2.649 1.455
H 1.008 0.318 1.200
H 2.216 2.132 0.005
H 2.286 0.640 -0.941
H 1.173 1.927 -1.405
H -1.718 -1.045 -1.009
H -0.309 -2.817 -1.230
H -1.370 -3.406 0.060
H 0.325 -3.052 0.412

Product (Å), +6 kJ/mol from the start
C -0.836 1.898 0.521
C 0.303 0.882 0.477
C 1.548 1.487 -0.167
C -0.115 -0.389 -0.226
S -0.635 -0.305 -1.918
C -0.012 -1.594 0.344
C -0.362 -2.946 -0.157
F 0.503 -1.660 1.597
H -1.088 2.248 -0.480
H -1.731 1.467 0.972
H -0.541 2.766 1.110
H 0.547 0.605 1.502
H 1.837 2.399 0.358
H 2.385 0.792 -0.132
H 1.357 1.741 -1.209
H -1.761 0.392 -1.717
H -0.846 -2.887 -1.124
H -1.027 -3.432 0.556
H 0.538 -3.555 -0.241

Changing bonds at start, saddle and product (Å; atoms numbered as listed): C6-H16 1.09, 1.49, 3.35; S5-H16 2.82, 1.66, 1.34